Calculated reactions and barriers (gas phase, electronic energies; relative to separate molecules; products apart, ions in contact; closed-shell steps only)

reactant: C/N=C/C[C:2](CN)([CH2:1]C)[SH:3]
product: C/N=C/C/[C:2](CN)=[CH:1]/C.[SH2:3]
bonds: broken C1-H4, C2-S3; formed S3-H4
barrier: 283 ± 3 kJ/mol
reaction energy: 88 ± 3 kJ/mol

reactant: CC[C:1](C/C=N/C)([SH:2])[CH2:3]N
product: CC/[C:1](C/C=N/C)=[CH:3]/N.[SH2:2]
bonds: broken C1-S2, C3-H4; formed S2-H4
barrier: 288 ± 3 kJ/mol
reaction energy: 56 ± 3 kJ/mol

reactant: CC[C:1](CN)([SH:2])[CH2:3]/C=N/C
product: CC/[C:1](CN)=[CH:3]/C=N/C.[SH2:2]
bonds: broken C1-S2, C3-H4; formed S2-H4
barrier: 292 ± 3 kJ/mol
reaction energy: 74 ± 3 kJ/mol

reactant: C/N=C/C[C:2](CN)([CH2:1]C)[SH:3]
product: C/N=C/C[C:2](CN)=[S:3].C[CH3:1]
bonds: broken C1-C2, S3-H4; formed C1-H4
barrier: 317 ± 3 kJ/mol
reaction energy: 80 ± 3 kJ/mol

reactant: C/[N:3]=[CH:2]/CC(S)(CN)C[CH3:1]
product: C[NH:3][C@@H:2]1C[C@](S)(CN)C[CH2:1]1
bonds: broken C1-H4; formed C1-C2, N3-H4
barrier: 378 ± 3 kJ/mol
reaction energy: -36 ± 3 kJ/mol

reactant: CC[C:1](C/C=N/C)([SH:2])[CH2:3]N
product: CC[C:1](C/C=N/C)=[S:2].N[CH3:3]
bonds: broken C1-C3, S2-H4; formed C3-H4
barrier: 426 ± 3 kJ/mol
reaction energy: 86 ± 3 kJ/mol

reactant: CCSC(=O)[SH:1].SNC[C:3]#C[NH2:2]
product: CCSC(=O)[SH:1].SNC[CH:3]=C=[NH:2]
bonds: broken S1-H4, N2-H5; formed S1-H5, H4-C3
barrier: 106 ± 4 kJ/mol
reaction energy: -47 ± 4 kJ/mol

reactant: CCS[C:1](S)=[O:2].SNC[C:4]#C[NH2:3]
product: CCS[C:1](S)([OH:2])[C:4](=C=[NH:3])CNS
bonds: broken N3-H5; formed C1-C4, O2-H5
barrier: 130 ± 4 kJ/mol
reaction energy: -46 ± 4 kJ/mol

reactant: CC[S:1][C:2](=O)S.NC#CCN[SH:3]
product: CC[SH:1].NC#CCN[S:3][C:2](=O)S
bonds: broken S1-C2, S3-H4; formed S1-H4, C2-S3
barrier: 197 ± 4 kJ/mol
reaction energy: -3 ± 4 kJ/mol

reactant: CCS[C:1](=O)[SH:2].NC#CCN[SH:3]
product: CCS[C:1](=O)[S:3]NCC#CN.[SH2:2]
bonds: broken C1-S2, S3-H4; formed C1-S3, S2-H4
barrier: 206 ± 4 kJ/mol
reaction energy: -23 ± 4 kJ/mol

reactant: C[CH2:1]SC(=O)S.NC#[C:2]CNS
product: C[C@H:1](SC(=O)S)[C@H:2]([C]N)CNS
bonds: broken C1-H3; formed C1-C2, H3-C2
barrier: 212 ± 9 kJ/mol
reaction energy: -32 ± 4 kJ/mol

reactant: CCC1=C[CH2:1][NH:2][CH2:3][NH:4]1
product: CCC(C=[CH2:1])=[NH:4].[NH:2]=[CH2:3]
bonds: broken C1-N2, C3-N4
barrier: 212 ± 3 kJ/mol
reaction energy: 121 ± 2 kJ/mol

reactant: CCC1=CC[NH:1][CH2:2][NH:3]1
product: CC/C(=C/C[NH2:1])[N:3]=[CH2:2]
bonds: broken N1-C2, N3-H4; formed N1-H4
barrier: 240 ± 2 kJ/mol
reaction energy: 67 ± 2 kJ/mol

reactant: CCC1=[CH:1]C[NH:2][CH2:3][NH:4]1
product: CCC([CH2:1]C[N:2]=[CH2:3])=[NH:4]
bonds: broken N2-H5, C3-N4; formed C1-H5
barrier: 255 ± 2 kJ/mol
reaction energy: 37 ± 2 kJ/mol

reactant: CCC1=CC[NH:1][CH2:2][NH:3]1
product: CC/C(=C/C[N:1]=[CH2:2])[NH2:3]
bonds: broken N1-H4, C2-N3; formed N3-H4
barrier: 281 ± 2 kJ/mol
reaction energy: 47 ± 2 kJ/mol

reactant: CC[C:1]1=C[CH2:2][NH:3][CH2:4]N1
product: CC[CH:1](C=[CH2:2])N[CH:4]=[NH:3]
bonds: broken C2-N3, C4-H5; formed C1-H5
barrier: 342 ± 3 kJ/mol
reaction energy: 19 ± 2 kJ/mol

reactant: CC[C:1]1=[CH:2]CNC[NH:3]1
product: CC[C:1]#[C:2]CNC[NH2:3]
bonds: broken C1-N3, C2-H4; formed N3-H4
barrier: 478 ± 2 kJ/mol
reaction energy: 130 ± 2 kJ/mol

reactant: C=C[CH:1](OC)[CH2:2][N:3](C=[CH2:4])CF
product: C=C[C:1](OC)=[CH2:2].FC/[N:3]=C\[CH3:4]
bonds: broken C1-H5, C2-N3; formed C4-H5
barrier: 276 ± 3 kJ/mol
reaction energy: 51 ± 3 kJ/mol

reactant: CO[C:2](=O)[O:1]CSC.C[BH2:3]
product: CO[CH:2]=O.CSC[O:1][BH:3]C
bonds: broken O1-C2, B3-H4; formed O1-B3, C2-H4
barrier: 70 ± 3 kJ/mol
reaction energy: -152 ± 3 kJ/mol

reactant: CSCO[C:1](=O)[O:2]C.C[BH2:3]
product: CSCO[CH:1]=O.C[O:2][BH:3]C
bonds: broken C1-O2, B3-H4; formed C1-H4, O2-B3
barrier: 81 ± 3 kJ/mol
reaction energy: -145 ± 3 kJ/mol

reactant: CSCOC(=O)[O:1][CH3:2].C[BH2:3]
product: CSCOC(=O)[O:1][BH:3]C.[CH4:2]
bonds: broken O1-C2, B3-H4; formed O1-B3, C2-H4
barrier: 207 ± 3 kJ/mol
reaction energy: -215 ± 3 kJ/mol

reactant: CSC[O:1][C:2](=O)[O:3][CH3:4].C[BH2:5]
product: CSC[O:1][BH:5]C.O=[C:2]=[O:3].[CH4:4]
bonds: broken O1-C2, O3-C4, B5-H6; formed O1-B5, C4-H6
barrier: 242 ± 3 kJ/mol
reaction energy: -251 ± 3 kJ/mol

reactant: CCC(=[CH2:1])[O:2][CH2:3][SH:4]
product: CCC([CH3:1])=[O:2].[CH2:3]=[S:4]
bonds: broken O2-C3, S4-H5; formed C1-H5
barrier: 126 ± 2 kJ/mol
reaction energy: 25 ± 2 kJ/mol

reactant: C=C(CC)[O:1][CH2:2][SH:3]
product: C=C(CC)[OH:1].[CH2:2]=[S:3]
bonds: broken O1-C2, S3-H4; formed O1-H4
barrier: 187 ± 2 kJ/mol
reaction energy: 73 ± 2 kJ/mol

reactant: CC[C:2](OC[SH:3])=[CH2:1]
product: CC[CH:2]1OC[S:3][CH2:1]1
bonds: broken S3-H4; formed C1-S3, C2-H4
barrier: 268 ± 9 kJ/mol
reaction energy: -61 ± 2 kJ/mol

reactant: C=[C:1]([CH2:2]C)[O:3]CS
product: C=[C:1]=[CH:2]C.SC[OH:3]
bonds: broken C1-O3, C2-H4; formed O3-H4
barrier: 364 ± 2 kJ/mol
reaction energy: 133 ± 2 kJ/mol

reactant: CO[C:2](=O)[O:1]CC(C)(C)C.[ClH:3]
product: CC(C)(C)C[OH:1].CO[C:2](=O)[Cl:3]
bonds: broken O1-C2, Cl3-H4; formed O1-H4, C2-Cl3
barrier: 152 ± 3 kJ/mol
reaction energy: 59 ± 3 kJ/mol

reactant: CC(C)(C)CO[C:1](=O)[O:2]C.[ClH:3]
product: CC(C)(C)CO[C:1]#[O+].C[OH:2].[Cl-:3]
bonds: broken C1-O2, Cl3-H4; formed O2-H4
barrier: 393 ± 9 kJ/mol
reaction energy: 376 ± 9 kJ/mol

reactant: OC[C:1]12CC=[C:2]1[O:3][CH2:4]2
product: OC[C:1](CC=[C:2]=[O:3])=[CH2:4]
bonds: broken C1-C2, O3-C4
barrier: 66 ± 1 kJ/mol
reaction energy: -239 ± 1 kJ/mol

reactant: OC[C:1]12COC1=C[CH2:2]2
product: OC[C:1]1=C(C=[CH2:2])OC1
bonds: broken C1-C2
barrier: 88 ± 1 kJ/mol
reaction energy: -163 ± 1 kJ/mol

reactant: C1O[C:4]2=[CH:3][CH2:2]C12C[OH:1]
product: C1O[C@:4]23[C@@]1(C[OH:1])[C@H:2]2[CH2:3]3
bonds: broken O1-H5, C2-H6; formed O1-H6, C2-C4, C3-H5
barrier: 163 ± 2 kJ/mol
reaction energy: 19 ± 1 kJ/mol

reactant: C(C=[CH2:4])=[CH2:3].COC(=O)OC[C:1]#[CH:2]
product: COC(=O)OC[C:1]1=[CH:2][CH2:4]C=C[CH2:3]1
bonds: formed C1-C3, C2-C4
barrier: 93 ± 2 kJ/mol
reaction energy: -262 ± 2 kJ/mol

reactant: C=C[CH:4]=[CH2:3].COC(=O)O[CH2:1]C#[CH:2]
product: C=C[CH:4]([CH:2]=C=[CH:1]OC(=O)OC)[CH3:3]
bonds: broken C1-H5; formed C2-C4, H5-C3
barrier: 154 ± 2 kJ/mol
reaction energy: -95 ± 2 kJ/mol

reactant: C=CC=[CH2:3].COC(=O)OC[C:1]#[CH:2]
product: C=C/C=[CH:3]\[C:1](COC(=O)OC)=[CH2:2]
bonds: broken C3-H4; formed C1-C3, C2-H4
barrier: 323 ± 2 kJ/mol
reaction energy: -175 ± 2 kJ/mol

reactant: CO[C:2](=O)[O:1]CS.C[NH:3]C
product: CO[C:2](=O)[N:3](C)C.SC[OH:1]
bonds: broken O1-C2, N3-H4; formed O1-H4, C2-N3
barrier: 116 ± 3 kJ/mol
reaction energy: -25 ± 3 kJ/mol

reactant: CO[C:1](OCS)=[O:2].C[NH:3]C
product: CO[C:1](OCS)([OH:2])[N:3](C)C
bonds: broken N3-H4; formed C1-N3, O2-H4
barrier: 162 ± 3 kJ/mol
reaction energy: 23 ± 3 kJ/mol

reactant: C/N=[C:1](/C(C)CC[OH:3])[Cl:2]
product: C/N=[C:1]1/C(C)CC[O:3]1.[ClH:2]
bonds: broken C1-Cl2, O3-H4; formed C1-O3, Cl2-H4
barrier: 89 ± 3 kJ/mol
reaction energy: 1 ± 3 kJ/mol

reactant: CC(CC[OH:3])/[C:2](Cl)=[N:1]/C
product: C[C@@H]1CC[O:3][C@@:2]1(Cl)[NH:1]C
bonds: broken O3-H4; formed N1-H4, C2-O3
barrier: 206 ± 3 kJ/mol
reaction energy: -39 ± 3 kJ/mol

reactant: C/[N:1]=C(\Cl)[CH:2](C)[CH2:3][CH2:4]O
product: C[NH:1]/C(Cl)=[CH:2]/C.O[CH:4]=[CH2:3]
bonds: broken C2-C3, C4-H5; formed N1-H5
barrier: 250 ± 3 kJ/mol
reaction energy: 123 ± 3 kJ/mol

reactant: C/[N:1]=C(\Cl)[CH:2](C)CCO
product: C[NH:1]/C(Cl)=[C:2](\C)CCO
bonds: broken C2-H3; formed N1-H3
barrier: 318 ± 3 kJ/mol
reaction energy: 40 ± 3 kJ/mol

reactant: CO[C:2](=O)[O:1]CC(F)F.C[NH2:3]
product: CO[C:2](=O)[NH:3]C.FC(F)C[OH:1]
bonds: broken O1-C2, N3-H4; formed O1-H4, C2-N3
barrier: 128 ± 3 kJ/mol
reaction energy: -29 ± 3 kJ/mol

reactant: C[NH2:3].C[O:2][C:1](=O)OCC(F)F
product: C[NH:3][C:1](=O)OCC(F)F.C[OH:2]
bonds: broken C1-O2, N3-H4; formed C1-N3, O2-H4
barrier: 160 ± 3 kJ/mol
reaction energy: -21 ± 3 kJ/mol

reactant: CO[C:1](OCC(F)F)=[O:2].C[NH2:3]
product: CO[C:1](OCC(F)F)([OH:2])[NH:3]C
bonds: broken N3-H4; formed C1-N3, O2-H4
barrier: 179 ± 3 kJ/mol
reaction energy: 16 ± 3 kJ/mol

reactant: C[O:2][C:1](=O)OCC(F)F.[CH3:3][NH2:4]
product: C[O:2][CH3:3].O=[C:1](OCC(F)F)[NH2:4]
bonds: broken C1-O2, C3-N4; formed C1-N4, O2-C3
barrier: 369 ± 3 kJ/mol
reaction energy: -5 ± 3 kJ/mol

reactant: CO[C:2](=O)[O:1]CC(F)F.[CH3:3][NH2:4]
product: CO[C:2](=O)[NH2:4].FC(F)C[O:1][CH3:3]
bonds: broken O1-C2, C3-N4; formed O1-C3, C2-N4
barrier: 376 ± 3 kJ/mol
reaction energy: -7 ± 3 kJ/mol